[1,3] hydrogen shift, calculated (gas phase, electronic energies; closed-shell steps only; from a machine-learned potential)

(reaction energy; kcal/mol)
- CCC=C=C(O)OC=S → CC/C=C\C(=O)OC=S: -37.6 ± 0.7
- COC(=O)NC(C(=O)O)N(C)C → CO/C([O-])=N/C(C(=O)O)[NH+](C)C: 28.5 ± 0.8
- NC1=NC[C@H]2C[C@H]2O1 → N=C1NC[C@H]2C[C@H]2O1: 3.0 ± 0.6
- CC(C)=C1CC2=CC1CBC2 → CC(C)=C1CC2=CBCC1C2: -16.1 ± 0.8
- NC(=O)NC(CF)C(=O)O → [NH3+]/C([O-])=N/C(CF)C(=O)O: 35.4 ± 0.7
- CCC(=S)C([SiH3])CC → CC/C([SiH3])=C(/S)CC: 4.9 ± 0.6
- O=C1OC(=S)CCC1(S)S → O=C1OC(S)=CCC1(S)S: 7.3 ± 0.7
- C=C[SiH2]C(=O)CC → C=C/[SiH]=C(/O)CC: 27.2 ± 0.5
- C=C(C)C(=O)C[SiH3] → C=C(C)/C(O)=C/[SiH3]: 8.2 ± 0.5
- C/N=C1/C[SiH](O)C=N1 → CNC1=C[SiH](O)C=N1: -2.1 ± 0.6
- C=C(C)NC(CCO)C(=O)O → CC(C)=NC(CCO)C(=O)O: -2.0 ± 0.8
- NC(C(=O)O)C(=O)O → NC(C(=O)O)=C(O)O: 2.8 ± 0.6
- C/C(N)=C\CCC(C)O → CC(=N)CCCC(C)O: -6.4 ± 0.6
- CC(=O)NC(N)C(=O)O → C=C(O)NC(N)C(=O)O: 22.4 ± 0.6
- CC(=O)CNC([SiH3])C(=O)O → C=C(O)CNC([SiH3])C(=O)O: 12.2 ± 0.7
- CSC(NC#N)C(=O)O → CSC(NC#N)=C(O)O: 15.2 ± 0.6
- COC(=S)C(O)O[SiH2]N → CO/C(S)=C(\O)O[SiH2]N: 13.7 ± 0.6
- CSN(CC=O)C(=N)Cl → CSN(/C=C/O)C(=N)Cl: 12.3 ± 0.6
- COC(O)(C=O)C(C)=O → C=C(O)C(O)(C=O)OC: 9.7 ± 0.4
- C[C@H]1[C@H](N)[C@H]1ON → C[C-]1[C@H]([NH3+])[C@H]1ON: 70.6 ± 0.5
- NC(OC(F)(F)F)C(=O)O → NC(OC(F)(F)F)=C(O)O: 22.7 ± 0.7
- CC(C)NC(S)C(=O)O → CC(C)NC(S)=C(O)O: 17.5 ± 0.6
- CC(=O)CC(NC(C)=O)C(=O)O → CC(=O)CC(NC(C)=O)=C(O)O: 16.9 ± 0.8
- CC(C)(C)C(N)C(=O)O → CC(C)(C)C(N)=C(O)O: 23.5 ± 0.6
- CC1C(=O)OCC1(C)C → CC1=C(O)OCC1(C)C: 24.0 ± 0.4